[1,2] hydrogen shift: 6 computed examples (gas phase, no zero-point energy; closed-shell steps only; from a machine-learned potential)

(barrier, reaction energy; kcal/mol)
CC1=NCC=CC1=O>>CC1=[N+]=CCC=C1[O-]  44.8 ± 0.6  +38.4 ± 2.1
C=C1CC(Cl)CCN1C>>C=C1CC(Cl)CC[NH+]1[CH2-]  90.7 ± 0.7  +65.7 ± 0.6
CCN(C#CS)CC>>CC[N+](=C=C[S-])CC  39.5 ± 0.6  +2.9 ± 0.6
CN1NN1[SiH2]C(Cl)CC#N>>CN1[N-][NH+]1[SiH2]C(Cl)CC#N  47.2 ± 0.7  +30.8 ± 0.7
CC(/C=C/Cl)N=O>>CC(/C=C/Cl)=[NH+]/[O-]  41.7 ± 0.5  -13.0 ± 0.5
CP1OC=C(CCN)C1(C)Br>>CP1O[C][C@H](CCN)[C@@]1(C)Br  68.9 ± 0.8  +49.8 ± 0.8